Easiest reactions found, calculated (gas phase, no zero-point energy; products apart; closed-shell steps only; machine-learned potential)

Reactant: C#CCOCP(C)CC
Product: C=C=C.CCP(C)C=O
Barrier: 1.98 ± 0.03 eV
Reaction energy: +0.06 ± 0.03 eV

Reactant: C#CCOCP(C)CC
Product: C#CC=O.CCP(C)C
Barrier: 3.47 ± 0.09 eV
Reaction energy: +0.10 ± 0.03 eV

Reactant: C1=C2CCCC2CS1
Product: C=C1[C@H]2CC[C@@H]1SC2
Barrier: 3.01 ± 0.09 eV
Reaction energy: +0.21 ± 0.02 eV

Reactant: C1=C2CCCC2CS1
Product: CC1=C(C=S)CCC1
Barrier: 3.04 ± 0.09 eV
Reaction energy: +0.22 ± 0.03 eV

Reactant: C1=C2CCCC2CS1
Product: C=C1CCCC1C=S
Barrier: 3.09 ± 0.02 eV
Reaction energy: +0.68 ± 0.02 eV

Reactant: C1=C2CCCC2CS1
Product: C=CC1CSCC1=C
Barrier: 3.54 ± 0.09 eV
Reaction energy: +0.74 ± 0.02 eV